Calculated reactions (gas phase, electronic energies; closed-shell steps only)

NC1=NOCCC1
→ N=C1CCCON1: barrier 51 ± 1 kcal/mol  ([1,3] hydrogen shift)
→ NC1=CCC[OH+][N-]1: barrier 59 ± 1 kcal/mol  (hydrogen shift)
→ C=C.C=C(N)N=O: barrier 66 ± 1 kcal/mol  (retro-[4+2] cycloaddition)
→ C=CC/C(N)=N\O: barrier 81 ± 1 kcal/mol
→ C=CCC(N)N=O: barrier 85 ± 1 kcal/mol
→ CCCON=C=N: barrier 105 ± 1 kcal/mol

* * *

C=C1N/C1=C1/CCN(S)O1
→ C=C1N/C1=C(\[O-])CCN=[SH+]: barrier 15 ± 2 kcal/mol  (ring opening)
→ C=C1N/C1=C(\O)CCN=S: barrier 40 ± 1 kcal/mol

* * *

ONC(=S)NSS
→ O/N=C(/S)NSS: barrier 35 ± 1 kcal/mol  ([1,3] hydrogen shift)
→ ON/C(S)=N\SS: barrier 39 ± 1 kcal/mol  ([1,3] hydrogen shift)
→ O[NH2+]/C([S-])=N/SS: barrier 45 ± 1 kcal/mol  ([1,3] hydrogen shift)
→ O/N=C(\[S-])[NH2+]SS: barrier 46 ± 1 kcal/mol  ([1,3] hydrogen shift)
→ ON/C(S)=N/SS: barrier 56 ± 1 kcal/mol

* * *

CC#CCC(C)(Cl)C#N
→ C=C=C(C)N=C=C(C)Cl: barrier 54 ± 1 kcal/mol  ([3,3] sigmatropic shift)
→ CC#C/C=C(\C)C#N.Cl: barrier 58 ± 1 kcal/mol  (loss of hydrogen chloride)
→ C=C(C#N)CC#CC.Cl: barrier 61 ± 1 kcal/mol  (loss of hydrogen chloride)
→ C=C(Cl)C#N.C=C=CC: barrier 63 ± 1 kcal/mol
→ C#C/C(C)=N\C=C(/C)Cl: barrier 94 ± 1 kcal/mol